Calculated reactions, lowest barriers found (electronic energies, gas phase; reactants and products apart; ±0.019 eV)

Start: C=C(C)OC(C)(OC)OC

| product | barrier (eV) | reaction energy (eV) |
|---|---|---|
| C=C(OC)OC.CC(C)=O | 1.85 | 0.47 |
| C=C(C)OC.COC(C)=O | 2.89 | -0.33 |
| C=C(C)OC(=C)OC.CO | 3.15 | 1.15 |
| C=C=C.COC(C)(O)OC | 3.53 | 1.27 |
| COC1(C)OCC(C)(C)O1 | 4.06 | -1.04 |

Start: CC(N)C(=N)F.CC(O)C#N

| product | barrier (eV) | reaction energy (eV) |
|---|---|---|
| CC(O)=C=N[C@@](N)(F)[C@@H](C)N | 1.80 | 0.58 |
| CC(O)=C=N[C@@](N)(F)[C@H](C)N | 1.91 | 0.60 |
| C[C@H](N)C(=N)/N=C(\F)[C@@H](C)O | 2.21 | -0.36 |
| C[C@@H](O)C(=N)/N=C(\F)[C@@H](C)N | 2.54 | -0.36 |